Calculated reaction path (gas phase, no zero-point energy; ±0.7 kcal/mol)

CB1CCC2=C1CC2 → C=C1CCB(C)C1=C (ring opening)

19
reactant, positions in Å
C -0.34 -0.65 2.59
B 0.10 -0.17 1.17
C 1.37 0.76 0.86
C 1.37 1.06 -0.66
C 0.18 0.30 -1.13
C -0.54 -0.37 -0.21
C -1.53 -0.88 -1.26
C -0.68 -0.09 -2.31
H -0.83 -1.63 2.58
H 0.47 -0.67 3.32
H -1.08 0.06 2.96
H 1.33 1.68 1.45
H 2.29 0.26 1.17
H 2.29 0.72 -1.15
H 1.29 2.13 -0.88
H -1.54 -1.96 -1.40
H -2.56 -0.53 -1.14
H -1.20 0.72 -2.81
H -0.19 -0.71 -3.07

19
transition state, 34.5 kcal/mol above the reactant
C -0.17 -0.90 2.50
B 0.13 -0.23 1.12
C 1.29 0.83 0.83
C 1.14 1.30 -0.64
C 0.13 0.34 -1.18
C -0.58 -0.36 -0.23
C -1.76 -0.80 -0.94
C -0.33 -0.11 -2.46
H -0.62 -1.89 2.42
H 0.71 -0.97 3.15
H -0.89 -0.27 3.02
H 1.29 1.66 1.54
H 2.26 0.33 0.97
H 2.08 1.26 -1.19
H 0.78 2.32 -0.69
H -2.22 -1.78 -0.81
H -2.42 -0.04 -1.33
H -0.37 0.52 -3.34
H -0.25 -1.17 -2.66

19
product, -11.3 kcal/mol relative to the reactant
C -0.26 -0.88 2.42
B 0.11 -0.24 1.05
C 1.29 0.77 0.75
C 0.94 1.40 -0.61
C 0.09 0.38 -1.33
C -0.63 -0.43 -0.31
C -1.76 -1.12 -0.52
C 0.06 0.18 -2.65
H -0.80 -1.82 2.34
H 0.60 -1.02 3.07
H -0.92 -0.18 2.94
H 1.52 1.49 1.53
H 2.18 0.13 0.65
H 1.81 1.69 -1.20
H 0.35 2.31 -0.45
H -2.22 -1.68 0.28
H -2.27 -1.14 -1.48
H 0.65 0.80 -3.32
H -0.54 -0.60 -3.09

Changing bonds at start, saddle and product (Å; atoms numbered as listed): C7–C8 1.57, 2.19, 3.10


CC/N=C/C(Cl)=C=S → C/C=N/C=C=C=S.Cl (loss of hydrogen chloride)

14
reactant, positions in Å
C -2.27 -0.00 -0.20
C -1.01 0.74 -0.61
N 0.10 0.33 0.24
C 1.10 -0.19 -0.34
C 2.27 -0.65 0.41
Cl 3.60 -1.30 -0.48
C 2.36 -0.59 1.73
S 2.45 -0.53 3.27
H -2.16 -1.07 -0.36
H -2.49 0.17 0.85
H -3.12 0.35 -0.79
H -1.15 1.81 -0.47
H -0.79 0.56 -1.67
H 1.16 -0.33 -1.42

14
transition state, 78.1 kcal/mol above the reactant
C -1.95 1.28 -0.33
C -0.83 0.31 -0.60
N -0.57 -0.62 0.40
C 0.32 -1.54 0.04
C 1.42 -1.47 0.84
Cl 2.23 0.89 -0.22
C 2.50 -1.45 1.52
S 3.80 -1.45 2.38
H -2.92 0.80 -0.47
H -1.89 1.65 0.69
H -1.89 2.12 -1.02
H 0.22 0.84 -0.50
H -0.78 -0.09 -1.62
H 0.35 -1.98 -0.95

14
product, 11.9 kcal/mol relative to the reactant
C -1.77 1.28 -0.99
C -1.08 -0.01 -0.79
N -0.05 -0.12 -0.04
C 0.51 -1.40 0.08
C 1.58 -1.63 0.83
Cl 1.06 2.49 1.34
C 2.59 -1.98 1.51
S 3.85 -2.38 2.36
H -2.81 1.20 -0.67
H -1.28 2.08 -0.45
H -1.80 1.52 -2.06
H 0.67 1.36 0.82
H -1.48 -0.89 -1.30
H 0.03 -2.21 -0.47

Changing bonds at start, saddle and product (Å; atoms numbered as listed): C2–H12 1.09, 1.18, 2.75; C5–Cl6 1.73, 2.71, 4.19; Cl6–H12 5.68, 2.02, 1.31


CC[C@@](O)(F)[C@@]1(N)OC1(C)C → CCC(O)(F)C(=N)C(C)(C)O

25
reactant, positions in Å
C 1.50 -1.34 -2.58
C 0.59 -0.43 -1.78
C 0.22 -1.01 -0.43
O -0.41 -2.24 -0.62
F 1.39 -1.25 0.27
C -0.70 -0.11 0.39
N -1.91 0.09 -0.33
O -0.77 -0.49 1.79
C -0.28 0.83 1.44
C -1.21 1.97 1.81
C 1.15 1.14 1.79
H 1.75 -0.87 -3.54
H 2.43 -1.53 -2.05
H 1.02 -2.29 -2.78
H 1.06 0.54 -1.59
H -0.34 -0.23 -2.32
H -0.57 -2.60 0.26
H -2.62 0.51 0.24
H -2.25 -0.80 -0.67
H -0.97 2.85 1.23
H -1.06 2.20 2.87
H -2.26 1.73 1.67
H 1.19 1.49 2.82
H 1.80 0.28 1.68
H 1.52 1.94 1.15

25
transition state, 35.3 kcal/mol above the reactant
C 1.52 -0.64 -2.62
C 0.51 -0.06 -1.64
C 0.17 -1.04 -0.53
O -0.42 -2.17 -1.09
F 1.31 -1.44 0.12
C -0.75 -0.36 0.48
N -2.01 -0.64 0.33
O -1.08 -0.06 2.63
C -0.43 0.59 1.63
C -1.00 1.99 1.31
C 1.07 0.73 1.90
H 1.73 0.10 -3.39
H 2.45 -0.89 -2.12
H 1.13 -1.53 -3.10
H 0.90 0.84 -1.17
H -0.42 0.20 -2.14
H -0.35 -2.88 -0.45
H -2.59 -0.32 1.11
H -2.30 -1.36 -0.31
H -0.50 2.48 0.47
H -0.87 2.59 2.21
H -2.07 1.92 1.10
H 1.18 1.42 2.73
H 1.50 -0.22 2.20
H 1.64 1.13 1.05

25
product, -8.9 kcal/mol relative to the reactant
C 1.40 -0.31 -2.72
C 0.45 0.12 -1.61
C 0.18 -0.98 -0.61
O -0.27 -2.09 -1.30
F 1.37 -1.34 0.01
C -0.80 -0.58 0.50
N -1.97 -1.09 0.56
O -1.28 0.21 2.70
C -0.49 0.49 1.56
C -0.92 1.86 1.01
C 0.95 0.53 2.03
H 1.58 0.51 -3.40
H 2.36 -0.62 -2.30
H 0.99 -1.15 -3.28
H 0.87 0.97 -1.07
H -0.51 0.44 -2.02
H -0.26 -2.84 -0.70
H -2.07 -0.24 2.38
H -2.12 -1.74 -0.20
H -0.30 2.18 0.17
H -0.82 2.59 1.81
H -1.96 1.83 0.69
H 1.01 1.27 2.83
H 1.25 -0.43 2.43
H 1.64 0.81 1.24

Changing bonds at start, saddle and product (Å; atoms numbered as listed): C6–O8 1.44, 2.19, 2.38; N7–H18 1.01, 1.02, 2.01; O8–H18 2.60, 2.16, 0.97